Lowest calculated barriers found (electronic energies, gas phase; products apart; from a machine-learned potential)

Reactions of C[C@@]1(F)CO[C@@H]2CCC=C1O2

| product | barrier (eV) | reaction energy (eV) |
|---|---|---|
| C=COCC(C)(F)C(=O)C=C | 1.67 ± 0.03 | 0.36 ± 0.03 |
| CC(F)(CO)C1=CCC=CO1 | 2.90 ± 0.03 | -0.20 ± 0.03 |
| CC1=C2C=CCC(OC1)O2.F | 3.00 ± 0.03 | 0.85 ± 0.03 |
| CC1(F)CO/C1=C\CCC=O | 3.93 ± 0.04 | 0.49 ± 0.03 |

* * *

Reactions of BOCNO

| product | barrier (eV) | reaction energy (eV) |
|---|---|---|
| B1OCNO1.[H][H] | 1.53 ± 0.02 | -0.76 ± 0.02 |
| BO.C=[NH+][O-] | 1.65 ± 0.02 | 0.72 ± 0.02 |
| BO.C=NO | 2.35 ± 0.02 | 0.25 ± 0.02 |
| BOC=N.O | 2.85 ± 0.02 | -1.25 ± 0.02 |

* * *

Reactions of CN(C)C1=C(OC#N)C1

| product | barrier (eV) | reaction energy (eV) |
|---|---|---|
| CN(C)C1=C=C1.N=C=O | 1.70 ± 0.03 | -0.28 ± 0.03 |
| CN(C)C1=CC1=O.[C-]#[NH+] | 2.01 ± 0.03 | -0.34 ± 0.03 |